Calculated relative energies of isomers, kcal/mol (electronic energies, gas phase; best shapes found; machine-learned potential, ±0.8 kcal/mol)

isomer,energy
COC(=O)CC(CCl)(OC)OC,0.0
CO/C(O)=C/C(CCl)(OC)OC,26.1
CO/C(O)=C\C(CCl)(OC)OC,29.9